Calculated reaction path (gas phase, electronic energies; ±0.4 kcal/mol)

B[C@@H]1C[C@@H]1Cl → BC/C=C\Cl

Start (Å)
B -1.0 -1.2 -0.1
C -0.6 0.2 0.1
C 0.7 0.5 -0.8
C 0.7 0.7 0.7
Cl 1.7 -0.3 1.7
H -0.1 -2.1 0.2
H -2.0 -1.5 -0.5
H -1.4 1.0 -0.0
H 0.7 1.4 -1.4
H 1.2 -0.3 -1.1
H 0.7 1.7 1.1

Saddle point (Å), 29.8 kcal/mol above the start
B -0.7 -1.0 -0.4
C -0.6 0.3 0.4
C 0.4 -0.0 -1.0
C 0.6 0.8 1.0
Cl 1.7 -0.3 1.7
H -0.2 -2.0 0.1
H -1.8 -1.1 -1.0
H -1.2 1.2 0.2
H 0.2 0.8 -1.7
H 1.4 -0.3 -0.8
H 0.8 1.8 1.3

Product (Å), -4.6 kcal/mol from the start
B -0.7 -1.2 -0.5
C -0.0 0.8 0.1
C 0.3 -0.1 -1.1
C 0.6 0.8 1.3
Cl 1.9 -0.2 1.7
H -0.4 -2.0 0.3
H -1.9 -1.0 -0.7
H -0.8 1.5 -0.1
H 0.0 0.3 -2.0
H 1.3 -0.4 -1.0
H 0.3 1.5 2.0

Bond lengths, start to saddle to product (Å; atoms in order): B1-C2 1.53, 1.59, 2.18; C3-C4 1.47, 2.16, 2.53; B1-C3 2.51, 1.61, 1.56